Addition, calculated (gas phase, electronic energies; relative to separate molecules; closed-shell steps only; machine-learned potential)

reaction energy, barrier in kcal/mol
C=CO.CC(=O)OC[Si](C)(C)Cl>>CC(O)(CC=O)OC[Si](C)(C)Cl  -5 ± 1  26 ± 1
CC1(F)CCC1.OC(Cl)=C=S>>[OH+]=C(Cl)C([S-])CC1(F)CCC1  12 ± 2  43 ± 1
CO/C=C/NO.S=C1C=CPC1>>CO[C@@H](/C=N\O)[C@H]1CPCC1=S  -33 ± 1  22 ± 1
C[Si](C)(C)Cl.c1ccncc1>>C[Si](C)(Cl)CC1C=CCN=C1  14 ± 1  74 ± 1
CO.C[Si](C)(Cl)CCC(=O)O>>COC(O)(O)CC[Si](C)(C)Cl  0 ± 1  37 ± 1
C=C(C)C[Si](C)(C)Cl.C=COC>>COCCC/C(C)=C/[Si](C)(C)Cl  -19 ± 1  41 ± 1
C#CCC[Si](C)(C)Cl.c1ccoc1>>C[Si](C)(Cl)CCC#CC1C=CCO1  -3 ± 1  49 ± 1
C#N.C[Si](C)(C)Cl>>C[Si](C)(Cl)CC=N  -8 ± 1  91 ± 1
C=CO.CC(=O)C[Si](C)(C)Cl>>C=C(C[Si](C)(C)Cl)OCCO  0 ± 1  50 ± 1
C#CCC[Si](C)(C)Cl.C=COC>>COC(C)C=C=CC[Si](C)(C)Cl  -26 ± 1  39 ± 1